Computed reactant, transition state and product (gas phase, no zero-point energy; from a machine-learned potential, ±0.6 kcal/mol)

C[C@]1(N)CC=N[C@H]1O → CC(N)(C=O)CC=N

Reactant (Å):
C 1.823 0.165 -0.032
C 0.346 -0.140 0.167
N -0.008 -0.457 1.546
C -0.185 -1.275 -0.724
C -1.592 -0.810 -0.975
N -1.818 0.422 -0.743
C -0.561 1.020 -0.297
O -0.780 1.968 0.716
H 2.047 0.390 -1.075
H 2.433 -0.687 0.269
H 2.114 1.024 0.574
H 0.678 -1.089 1.941
H -0.006 0.392 2.096
H -0.136 -2.247 -0.236
H 0.361 -1.341 -1.669
H -2.383 -1.454 -1.343
H -0.106 1.518 -1.161
H -1.726 2.136 0.722

Transition state (Å), 47.0 kcal/mol above it:
C 1.912 0.026 -0.083
C 0.421 -0.115 0.163
N 0.077 -0.413 1.546
C -0.247 -1.197 -0.734
C -1.661 -0.695 -0.751
N -1.696 0.583 -0.684
C -0.380 1.162 -0.240
O -0.915 1.937 0.737
H 2.123 0.247 -1.130
H 2.434 -0.896 0.180
H 2.314 0.832 0.529
H 0.872 -0.785 2.047
H -0.215 0.460 1.981
H -0.158 -2.196 -0.314
H 0.164 -1.202 -1.746
H -2.562 -1.293 -0.738
H 0.116 1.693 -1.063
H -2.097 1.388 0.075

Product (Å), at +9.7 kcal/mol:
C 1.958 -0.132 0.089
C 0.439 0.030 0.251
N -0.016 -0.272 1.600
C -0.263 -0.889 -0.753
C -1.754 -0.707 -0.771
N -2.244 0.465 -0.756
C 0.160 1.494 -0.059
O -0.002 2.327 0.796
H 2.288 0.151 -0.912
H 2.233 -1.175 0.250
H 2.480 0.486 0.817
H 0.678 -0.812 2.099
H -0.141 0.602 2.100
H -0.017 -1.920 -0.498
H 0.122 -0.710 -1.763
H -2.370 -1.606 -0.812
H 0.214 1.766 -1.125
H -3.260 0.441 -0.778

Changing bonds at start, saddle and product (Å; atoms numbered as listed): N6–C7 1.46, 1.50, 2.71; O8–H18 0.96, 1.46, 4.08; N6–H18 2.26, 1.18, 1.02